Lowest calculated barriers found (electronic energies, gas phase; closed-shell steps only; ±0.7 kcal/mol)

Start: C/N=C1\N=C=NNC=N1
  C=NC1=NC=NNC=N1   barrier 54.9 kcal/mol   reaction energy -22.8 kcal/mol  ([1,5] hydrogen shift)
  C=NC1=N[C]NNC=N1   barrier 65.8 kcal/mol   reaction energy 17.2 kcal/mol  ([1,6] hydrogen shift)